Computed reactions, easiest found (gas phase, no zero-point energy; products apart; closed-shell steps only)

N#CCCCC(S)Cl

| product | reaction energy (kJ/mol) | barrier (kJ/mol) | kind |
|---|---|---|---|
| Cl.N#CCCCC=S | 70 ± 2 | 186 ± 2 | loss of hydrogen chloride |
| ClC1CCC[C]NS1 | 206 ± 2 | 262 ± 2 |  |
| CCCC#N.S=CCl | 90 ± 2 | 357 ± 2 |  |
| N=C1CCCC1(S)Cl | 2 ± 2 | 378 ± 3 |  |
| S[C@@H](Cl)CC[C@@H]1C=N1 | 188 ± 2 | 380 ± 9 |  |
| N=C=CCCC(S)Cl | 116 ± 2 | 398 ± 2 |  |
| N#CCCC(Cl)CS | -9 ± 2 | 417 ± 3 |  |
| N=C1CC[C@@H]1[C@H](S)Cl | 91 ± 2 | 434 ± 2 |  |

CCC(Cl)CN

| product | reaction energy (kJ/mol) | barrier (kJ/mol) | kind |
|---|---|---|---|
| CC/C=C\N.Cl | 70 ± 2 | 230 ± 2 | loss of hydrogen chloride |
| CC/C=C/N.Cl | 71 ± 2 | 232 ± 2 | loss of hydrogen chloride |
| C/C=C/CN.Cl | 86 ± 2 | 240 ± 2 | loss of hydrogen chloride |
| C/C=C\CN.Cl | 92 ± 2 | 244 ± 2 | loss of hydrogen chloride |
| CC(CN)CCl | 7 ± 2 | 286 ± 2 |  |
| CC[C-](Cl)C[NH3+] | 275 ± 2 | 288 ± 2 | [1,3] hydrogen shift |

C[Si](C)(C)CC[C@@H](Cl)[C@@H]1CO1

| product | reaction energy (kJ/mol) | barrier (kJ/mol) | kind |
|---|---|---|---|
| C[Si](C)(C)CCC(Cl)CC=O | -88 ± 3 | 261 ± 9 |  |
| CC(=O)C(Cl)CC[Si](C)(C)C | -111 ± 3 | 268 ± 9 |  |
| C[Si](C)(C)CC/C(Cl)=C/CO | -43 ± 3 | 280 ± 3 |  |
| C[Si](C)(C)CC/C=C1/CO1.Cl | 115 ± 3 | 288 ± 3 | loss of hydrogen chloride |
| C[C@H]1CO[Si](C)(C)CC[C@H]1Cl | -221 ± 3 | 321 ± 3 |  |

CC(=O)NC(Cl)CCCCl

| product | reaction energy (kJ/mol) | barrier (kJ/mol) | kind |
|---|---|---|---|
| CC(=O)/N=C/CCCCl.Cl | 103 ± 3 | 150 ± 3 | loss of hydrogen chloride |
| C=C(O)NC(Cl)CCCCl | 100 ± 3 | 309 ± 3 | [1,3] hydrogen shift |
| CC(=N)OC(Cl)CCCCl | 74 ± 3 | 325 ± 3 | [1,3] shift of a group |
| C=C=O.NC(Cl)CCCCl | 162 ± 3 | 335 ± 3 | loss of ketene |
| C.O=C=NC(Cl)CCCCl | 76 ± 3 | 365 ± 3 | loss of methane |

Fc1ccc(CCC(Cl)OC(F)(F)F)cc1

| product | reaction energy (kJ/mol) | barrier (kJ/mol) | kind |
|---|---|---|---|
| Fc1ccc(C/C=C/Cl)cc1.OC(F)(F)F | 68 ± 5 | 280 ± 5 |  |

CC#CC(Cl)CCCC(=O)O

| product | reaction energy (kJ/mol) | barrier (kJ/mol) | kind |
|---|---|---|---|
| CC(Cl)=C=CCCCC(=O)O | 1 ± 3 | 228 ± 3 | [1,3] shift of a group |
| C=C=C=CCCCC(=O)O.Cl | 112 ± 3 | 237 ± 3 | loss of hydrogen chloride |
| CC1=C=C(Cl)CCCC1(O)O | 82 ± 3 | 260 ± 3 |  |
| CC#CC(Cl)CCC.O=C=O | -20 ± 3 | 329 ± 3 | loss of carbon dioxide |
| C/C=C1/OC(O)=CCCC1Cl | 24 ± 3 | 346 ± 3 |  |

FCCC(Cl)C1CC1

| product | reaction energy (kJ/mol) | barrier (kJ/mol) | kind |
|---|---|---|---|
| C=CC(Cl)C1CC1.F | 56 ± 2 | 267 ± 2 | loss of hydrogen fluoride |
| FCC/C=C\CCCl | -19 ± 2 | 270 ± 2 |  |
| C=C(C)C(Cl)CCF | -34 ± 2 | 309 ± 9 |  |
| FCC(CCl)C1CC1 | 2 ± 2 | 321 ± 2 |  |

COC(Cl)CCC(N)=O

| product | reaction energy (kJ/mol) | barrier (kJ/mol) | kind |
|---|---|---|---|
| CO/C=C\CC(N)=O.Cl | 89 ± 3 | 165 ± 3 | loss of hydrogen chloride |
| COC(Cl)CCC(=N)O | 51 ± 3 | 197 ± 3 | [1,3] hydrogen shift |
| COC(CCl)CC(N)=O | 22 ± 3 | 314 ± 3 |  |
| COC(Cl)CC=C=O.N | 165 ± 3 | 325 ± 3 | loss of ammonia |
| CCC(Cl)OC.N=C=O | 71 ± 3 | 365 ± 3 | loss of isocyanic acid |
| CO.O=C1CCC(Cl)N1 | 29 ± 3 | 398 ± 3 | loss of methanol |

CP(C)C(Cl)CCc1ccco1

| product | reaction energy (kJ/mol) | barrier (kJ/mol) | kind |
|---|---|---|---|
| CC(CCc1ccco1)P(C)Cl | -61 ± 4 | 246 ± 4 |  |
| CP(C)C(Cl)C/C=C1/C=CCO1 | 58 ± 4 | 386 ± 4 | [1,5] hydrogen shift |

FC(F)(F)CCC(Cl)Oc1ccccc1

| product | reaction energy (kJ/mol) | barrier (kJ/mol) | kind |
|---|---|---|---|
| FC(F)(F)C/C=C/Cl.O=C1C=CC=CC1 | 163 ± 4 | 265 ± 4 |  |
| FC(F)(F)C/C=C/Cl.Oc1ccccc1 | 84 ± 4 | 305 ± 4 |  |
| F.FC(F)=CCC(Cl)Oc1ccccc1 | 135 ± 4 | 323 ± 4 | loss of hydrogen fluoride |
| C=CC(F)(F)F.ClCOc1ccccc1 | 134 ± 4 | 488 ± 4 |  |

NC(=O)CCC(Cl)CCO

| product | reaction energy (kJ/mol) | barrier (kJ/mol) | kind |
|---|---|---|---|
| N=C(O)CCC(Cl)CCO | 51 ± 3 | 200 ± 3 | [1,3] hydrogen shift |
| Cl.NC(=O)CC/C=C\CO | 95 ± 3 | 245 ± 3 | loss of hydrogen chloride |
| C=CC(Cl)CCC(N)=O.O | 62 ± 3 | 298 ± 3 | loss of water |
| N.O=C=CCC(Cl)CCO | 170 ± 3 | 325 ± 3 | loss of ammonia |
| CCC(Cl)CCOC(N)=O | -31 ± 3 | 354 ± 3 |  |
| C=O.CC(Cl)CCC(N)=O | 81 ± 3 | 402 ± 3 | loss of formaldehyde |

CC(C)CCC(Cl)CC(=O)O

| product | reaction energy (kJ/mol) | barrier (kJ/mol) | kind |
|---|---|---|---|
| CC(C)CC/C=C/C(=O)O.Cl | 76 ± 3 | 230 ± 3 | loss of hydrogen chloride |
| CC(C)C/C=C/CC(=O)O.Cl | 82 ± 3 | 239 ± 3 | loss of hydrogen chloride |
| C=C(O)O.CC(C)C/C=C\Cl | 215 ± 3 | 319 ± 3 |  |
| CC(C)CCC(C)Cl.O=C=O | -22 ± 3 | 322 ± 3 | loss of carbon dioxide |
| C=C(C)CCCCC(=O)O.Cl | 80 ± 3 | 328 ± 4 | loss of hydrogen chloride |
| CC(C)CCC(Cl)C=C(O)O | 100 ± 3 | 331 ± 3 | [1,3] hydrogen shift |
| CC(C)CCC(Cl)C=C=O.O | 163 ± 3 | 338 ± 3 | loss of water |
| CC(C)[C@@H]1C[C@@H](Cl)CC1(O)O | 43 ± 3 | 372 ± 3 |  |